Loss of water, calculated barrier and reaction energy (gas phase, electronic energies; products apart; closed-shell steps only; machine-learned potential)

barrier, reaction energy in kcal/mol
CC(C)=C=C(O)C(C)(O)O → CC(=O)C(O)=C=C(C)C.O: 44.7 ± 0.4, 7.0 ± 0.4
CC(CN)CC(O)O → CC(CN)CC=O.O: 46.7 ± 0.6, 8.7 ± 0.6
CCSOCN(C)O → C=NCOSCC.O: 60.2 ± 0.6, -20.6 ± 0.6
CC/C(C#N)=N/CC(C)O → C=CC/N=C(\C#N)CC.O: 72.5 ± 0.7, 17.9 ± 0.7
CCOCSC(C)(O)CC → C/C=C(\C)SCOCC.O: 72.2 ± 0.7, 16.1 ± 0.7
CC(CCCCO)NS → C=CCCC(C)NS.O: 71.6 ± 0.6, 11.5 ± 0.6
C=C[C@H](C(=C)O)[C@@H](C)CC → C=C=C(C=C)C(C)CC.O: 86.6 ± 0.4, 23.9 ± 0.4
C=C(O)CB(N)CN → C#CCB(N)CN.O: 86.3 ± 0.6, 32.6 ± 0.6
C/C(=C\N)C(O)C(C)C → CC(C)=C/C(C)=C/N.O: 66.7 ± 0.6, 10.3 ± 0.7
C[C@]1(O)C[C@]1(N)CCl → CC1=CC1(N)CCl.O: 75.9 ± 0.6, 35.1 ± 0.6
N=C1C[C@](O)(F)C[C@H]1O → N=C1C=CC(O)(F)C1.O: 70.6 ± 0.6, 12.6 ± 0.6
C/C(=C\N)C(C)(O)Cl → C=C(Cl)/C(C)=C/N.O: 76.5 ± 0.6, 15.2 ± 0.6
CC1=CC(C)(O)NCN=C1C → CC1=CC(C)=NCN=C1C.O: 46.9 ± 0.8, 6.1 ± 0.8
C=C=C(CCO)OCO → C=C=C(C=C)OCO.O: 70.0 ± 0.4, 11.1 ± 0.4
CNSC(O)ON(N)O → CNSC(O)ON=N.O: 32.0 ± 0.6, -28.6 ± 0.6
CCSOCN(C)O → CCSO/C=N/C.O: 63.1 ± 0.6, -29.2 ± 0.6
CCSOCN(C)O → CCSO/C=N\C.O: 65.2 ± 0.6, -28.5 ± 0.6
C=C1CNC(N(C)O)C1 → C=NC1CC(=C)CN1.O: 62.5 ± 0.6, -20.3 ± 0.6
C[C@H]1C[C@H](CO)[SiH2]CO1 → C=C1CC(C)OC[SiH2]1.O: 66.8 ± 0.6, 9.4 ± 0.6
C=CC(O)(P)OCCC → C=CC(=P)OCCC.O: 52.8 ± 0.6, 4.5 ± 0.6
CC#CC1(O)CCCOC1=O → C=C=C=C1CCCOC1=O.O: 68.5 ± 0.4, 21.6 ± 0.5